Lowest calculated barriers found (electronic energies, gas phase; reactants and products apart; closed-shell steps only; machine-learned potential)

product, barrier, reaction energy (kJ/mol)

# Br[C@H]1O[C@H]2S[C@H]2S1
O=CS/C=C/SBr	185 ± 2	-25 ± 2
O=CC1S[S+]1[CH-]Br	190 ± 2	141 ± 2
SC1=COC(Br)S1	207 ± 9	-10 ± 2
S=C[C@@H]1O[C@H](Br)S1	223 ± 2	72 ± 2


# C=C=CC(Br)C(C)(C)C
Br.C#C/C=C/C(C)(C)C	173 ± 3	82 ± 3
C=C(Br)/C=C/C(C)(C)C	207 ± 3	-57 ± 3
C.C=C=CC(Br)C(=C)C	388 ± 9	90 ± 3
C#CC(Br)C(C)(C)CC	435 ± 3	18 ± 3


# C=C[C@]12C=C(CC1)[C@@H](F)C2
C=CC1=C[C@]2(CC1)C[C@@H]2F	96 ± 9	-259 ± 9
F[C@H]1C[C@]23CC[C@]12[C@H]1C[C@H]13	179 ± 9	-60 ± 9
C=C[C@@]12C[C@@H]3[C@@H]([C@@H]31)[C@@H](F)C2	224 ± 9	-228 ± 9


# NC(N)C(=O)C(=O)S
NC(N)C(=O)C(O)=S	152 ± 2	19 ± 2
N[C@H]1N[C@]1(O)C(=O)S	222 ± 2	55 ± 2
N[C@H]1N[C@@](O)(S)C1=O	240 ± 3	86 ± 2


# O=C(Cl)CCC1CN1
Cl.O=C1CCC2CN12	99 ± 2	22 ± 2
Cl.O=C=CCC1CN1	203 ± 2	123 ± 2
C/N=C/CCC(=O)Cl	286 ± 2	-52 ± 2
NC/C=C\CC(=O)Cl	296 ± 2	-30 ± 2
O/C(Cl)=C/CC1CN1	321 ± 2	83 ± 2
C=C(O)Cl.C=C1CN1	332 ± 2	224 ± 2
ClCCC1CN1.[C-]#[O+]	359 ± 2	47 ± 2


# C/C=C(/C)C(O)S
C/C=C(/C)C=O.S	165 ± 2	33 ± 2
C/C=C(/C)C=S.O	172 ± 2	28 ± 2
C/C(=C/O)C(C)S	200 ± 2	-13 ± 2
CC[C@]1(C)S[C@@H]1O	213 ± 2	-21 ± 2
CC[C@]1(C)O[C@@H]1S	291 ± 2	39 ± 2


# C[C@](O)(Cl)[C@]1([SiH3])C=CC1
CC(=O)C1([SiH3])C=CC1.Cl	100 ± 3	28 ± 3
C=C/C=C(\[SiH3])C(C)(O)Cl	124 ± 3	-49 ± 3
C=C(O)Cl.[SiH3]C1=CCC1	277 ± 3	112 ± 3
C[C@@]1(Cl)O[C@@H]2C[C@@]1([SiH3])C2	288 ± 3	-24 ± 3
C=C(Cl)C1([SiH3])C=CC1.O	314 ± 3	73 ± 3
CC(=O)Cl.[SiH3]C1C=CC1	354 ± 3	36 ± 3


# O=C1C[C@H]2N=N[C@@]12Cl
N#N.O=C1CC=C1Cl	94 ± 9	-261 ± 2
O=C1CC2C(Cl)=NN12	178 ± 2	-31 ± 2


# C#CO/C(CCO)=C(\N)OC
C=C=O.COC(N)=C=CCO	193 ± 3	-13 ± 3
C#COC(=C)C(N)OC.C=O	217 ± 3	92 ± 3
C#C.COC(=N)C(=O)CCO	223 ± 3	-75 ± 3
CO/C(N)=C1\CCOC[C]O1	256 ± 3	70 ± 3


# CC(Br)SC=S.CC1C(N)=C1Cl
C[C@H]1C(=N)[C@@]1(Cl)SCS[C@H](C)Br	79 ± 9	-119 ± 4


# CNNP(F)CC=N
C=CN.CN/N=P\F	145 ± 3	85 ± 2
CNNP(F)/C=C\N	262 ± 2	2 ± 2
CNP(=N)(F)CC=N	265 ± 9	-148 ± 2
CN/N=P\CC=N.F	281 ± 2	173 ± 2
C=N.N=CCP(N)F	347 ± 2	-24 ± 2
CC=N.CN/N=P\F	361 ± 2	72 ± 2


# O=C(O)C1CONS1
OC(O)=CCON=S	178 ± 2	142 ± 2
OC(O)=C1CONS1	306 ± 2	104 ± 2
C=C(SNO)C(=O)O	307 ± 2	35 ± 2
N=S.O=C(O)C1CO1	334 ± 9	119 ± 9
C1CSNO1.O=C=O	339 ± 2	-19 ± 2